Calculated reactions and barriers (electronic energies, gas phase; products apart; ±0.3 kcal/mol)

C[C@@H]1[C@@:3]2(C)[O:2][C@H:1](C)[C@@H:4]12 → CC([C:3](C)=[O:2])/[CH:4]=[CH:1]/C (rearrangement): broken C1–O2, C3–C4; energy change -31.4 kcal/mol; activation energy 34.2 kcal/mol

C[C@@H]1[C@H]2[C@H](C)[C@@:2]2([CH3:3])[O:1]1 → C[C@H]([C@H]1[C@H](C)[C:2]1=[CH2:3])[OH:1] (rearrangement): broken O1–C2, C3–H4; formed O1–H4; energy change 0.5 kcal/mol; activation energy 71.7 kcal/mol

C[C@@H]1[C@@:3]2(C)[O:2][C@H:1](C)[C@@H:4]12 → CC1[C:3](C)=[CH:4]1.C[CH:1]=[O:2] (retro-[2+2] cycloaddition): broken C1–C4, O2–C3; energy change 27.7 kcal/mol; activation energy 74.5 kcal/mol